Easiest computed reactions found for CC(=O)OC(=O)CC(=O)O, by partner (gas phase, electronic energies; relative to separate molecules)

| partner | products | barrier (kJ/mol) | reaction energy (kJ/mol) |
|---|---|---|---|
| acetic acid | CC(=O)OC(=O)CC(O)(O)OC(C)=O | 62 ± 2 | 11 ± 2 |
| formic acid | CC(=O)OC(=O)CC(=O)OC(O)O | 65 ± 2 | 12 ± 2 |
| formonitrile oxide | CC1(OC(=O)CC(=O)O)OC=NO1 | 78 ± 4 | -130 ± 4 |
| hydroxylamine | CC(=O)OC(O)(CC(=O)O)NO | 112 ± 4 | -41 ± 4 |
| pyrrole | CC(=O)OC(=O)CC(=O)OC1CC=CN1 | 131 ± 4 | 30 ± 4 |
| ethanol | CCOC(O)(O)CC(=O)OC(C)=O | 160 ± 2 | -14 ± 2 |
| aniline | CC(=O)OC(=O)CC(O)(O)C1C=CC=CC1=N | 173 ± 5 | 103 ± 5 |
| silane | CC(O[SiH3])OC(=O)CC(=O)O | 174 ± 3 | -150 ± 3 |